Calculated relative energies of isomers, kcal/mol (electronic energies, gas phase; best shapes found; ±1 kcal/mol)

CS(=O)CC(O)(O)c1ccc(N)cc1 < COC(O)(CSO)c1ccc(N)cc1 < C[S+](O)[CH-]C(O)(O)c1ccc(N)cc1
0, 11, 31